Lowest calculated barriers found (electronic energies, gas phase; closed-shell steps only; from a machine-learned potential)

**CC(=O)Cc1cccc(Cl)c1**

| product | barrier (kcal/mol) | reaction energy (kcal/mol) |
|---|---|---|
| C/C(O)=C\c1cccc(Cl)c1 | 64.3 ± 0.8 | 8.7 ± 0.8 |
| O=C1CC2=CCC=C(Cl)C2C1 | 96.6 ± 2.1 | 17.5 ± 0.8 |